Calculated reaction energies (gas phase, electronic energies; reactants and products apart; closed-shell steps only; from a machine-learned potential, ±0.8 kcal/mol)

O=C(O[CH2:3]C=[O:4])/[CH:2]=[CH:1]/B(O)O → O=C1O[CH:3]=C[O:4][CH:1](B(O)O)[CH2:2]1 (rearrangement): broken C3–H5; formed C1–O4, C2–H5; energy change 9.2 kcal/mol

O=C(O[CH2:3]C=[O:4])/[CH:2]=[CH:1]/B(O)O → O=C1O[CH:3]=C[O:4][CH:2]1[CH2:1]B(O)O (rearrangement): broken C3–H5; formed C1–H5, C2–O4; energy change -2.8 kcal/mol

O=CCOC(/C=[CH:1]/B(O)O)=[O:2] → O=CCOC1=C[CH:1](B(O)O)[O:2]1 (ring closure (ring of 4)): formed C1–O2; energy change 41.5 kcal/mol

OB(O)/C=[CH:1]/C(OC[CH:3]=[O:4])=[O:2] → OB(O)C=[C:1]=C1OC[CH:3]([OH:4])[O:2]1 (rearrangement): broken C1–H5; formed O2–C3, O4–H5; energy change 30.9 kcal/mol

O=C(/C=C/B(O)O)O[CH2:1]C=[O:2] → O=C(/C=C/B(O)O)O/[CH:1]=C/[OH:2] ([1,3] hydrogen shift): broken C1–H3; formed O2–H3; energy change 9.2 kcal/mol

O=CCOC(=O)/[CH:2]=[CH:1]/B(O)[OH:3] → O=CCOC(=O)[CH2:2][CH:1]1B(O)[O:3]1 (rearrangement): broken O3–H4; formed C1–O3, C2–H4; energy change 30.6 kcal/mol

* * *

C(OC1CN1)=[NH:1].NN(C#[CH:2])CF → NN([C][CH2:2]/[N:1]=C/OC1CN1)CF (addition): broken N1–H3; formed N1–C2, H3–C2; energy change -4.0 kcal/mol

C(OC1CN1)=[NH:1].NN(CF)[C:3]#[CH:2] → NN(CF)[C:3](/[N:1]=C\OC1CN1)=[CH2:2] (addition): broken N1–H4; formed N1–C3, H4–C2; energy change -40.4 kcal/mol

C(OC1CN1)=[NH:1].NN(C#[CH:2])CF → NN([C][CH2:2]/[N:1]=C\OC1CN1)CF (addition): broken N1–H3; formed N1–C2, H3–C2; energy change -2.1 kcal/mol

C#CN(CF)[NH2:3].N=[CH:1][O:2]C1CN1 → C#CN(CF)[NH:3][CH:1]=N.C1NC1[OH:2] (exchange): broken C1–O2, N3–H4; formed C1–N3, O2–H4; energy change -0.7 kcal/mol

C1NC1O[CH:2]=[NH:1].N[N:4](C#[CH:3])[CH2:5]F → N[N:4]=C=[CH:3][C@@H:2](O[C@@H]1CN1)[NH:1][CH2:5]F (two become one): broken N4–C5; formed N1–C5, C2–C3; energy change -31.0 kcal/mol

* * *

BrCOC(/C=C\C#[CH:2])=[O:1] → BrCOC1=CC=C=[CH:2][O:1]1 (ring closure (ring of 6)): formed O1–C2; energy change 36.9 kcal/mol

O=[C:1](/C=C\C#[CH:3])[O:2]CBr → O=[C:1]=CC=C=[CH:3][O:2]CBr ([1,5] shift of a group): broken C1–O2; formed O2–C3; energy change 19.1 kcal/mol

* * *

CC(=O)[NH:4][CH2:3][O:2]C(/C=C/[Si](C)(C)C)=[O:1] → CC(=O)[N:4]=[CH2:3].C[Si](C)(C)/C=C/C([OH:1])=[O:2] (fragmentation): broken O2–C3, N4–H5; formed O1–H5; energy change 27.8 kcal/mol

CC([NH:1]COC(=O)/C=C/[Si](C)(C)C)=[O:2] → C/C(=[N:1]\COC(=O)/C=C/[Si](C)(C)C)[OH:2] ([1,3] hydrogen shift): broken N1–H3; formed O2–H3; energy change 15.2 kcal/mol